Isomers by computed energy, kcal/mol (electronic energies, gas phase; best shapes found; ±0.6 kcal/mol)

C#C/C(C)=N\C(=S)CF < C#C/C(C)=N/C(=S)CF < C#CC1(C)N=C(CF)S1 < C#CC1(C)N/C(=C/F)S1 < C=C1N2/C(=C/F)SC12C
0.0, 0.9, 4.3, 15.2, 22.3

C=C=C(Cl)N(C)C=C < C/N=C\CCC#CCl < C=C1C[C@@H]2N(C)[C@]12Cl < C#C[C-](Cl)/[N+](C)=C\C
0.0, 2.1, 2.2, 26.4